Addition: 15 computed examples (electronic energies, gas phase; relative to separate molecules; closed-shell steps only; machine-learned potential)

(barrier, reaction energy; kcal/mol)
Br.N#C/C=C\C=O | N#CC(Br)/C=C\O | 16.4 ± 0.5 | -7.8 ± 0.5
Br.Cc1ccc(/C=C\C=O)cc1 | Cc1ccc(C(Br)CC=O)cc1 | 29.4 ± 0.9 | -18.8 ± 0.8
BO.O=C/C=C/O | BOC(O)/C=C/O | 36.9 ± 0.5 | -3.7 ± 0.5
NC/C=C/C=O.[SiH4] | NC/C=C/CO[SiH3] | 38.0 ± 0.5 | -36.4 ± 0.5
Br.Cc1ccc(CN)cc1 | CC1=C[C@@H](Br)[C@H](CN)C=C1 | 39.7 ± 0.8 | 10.9 ± 0.8
O=C/C=C\C(=O)O.S | O=C(O)C(S)/C=C/O | 46.8 ± 0.6 | -10.7 ± 0.6
C=CC(=C)OC.NCB(O)O | C/C=C(\CC(N)B(O)O)OC | 47.8 ± 2.1 | -22.6 ± 0.8
CS.O=C/C=C\B(O)O | O/C=C\C(CS)B(O)O | 47.9 ± 0.6 | -18.0 ± 0.6
C#N.O=C/C=C/C1CO1 | N=C[C@@H](C=C=O)[C@@H]1CO1 | 50.1 ± 0.6 | -5.8 ± 0.6
C#N.O=C/C=C/C1CO1 | N=COC=C=CC1CO1 | 54.5 ± 0.6 | 15.9 ± 0.6
N#Cc1ccc(CN)cc1.O=CO | N#C[C@@H]1C=CC(CN)=C[C@H]1OC=O | 55.5 ± 0.9 | 22.0 ± 0.9
N#Cc1ccc(CN)cc1.O=CO | N#CC1=CC(C(=O)O)C(CN)=CC1 | 59.8 ± 0.9 | 6.3 ± 0.9
O.O=C/C=C/c1ccco1 | O=CC/C=C1/OC=CC1O | 64.5 ± 0.4 | 10.8 ± 0.4
NCc1ccc(F)cc1.NO | NCC1=C[C@@H](NO)[C@H](F)C=C1 | 73.0 ± 0.8 | 12.7 ± 0.8
CC(=O)CCN.CNC | CNCC(C)(O)CCN | 79.2 ± 0.6 | -11.7 ± 0.6